Computed reactant, transition state and product (gas phase, no zero-point energy; ±0.6 kcal/mol)

C=CSSC(=O)OC → COC(=S)OCC=S ([3,3] sigmatropic shift)

Start (Å)
C -2.666 -1.468 1.113
C -1.424 -1.929 0.972
S -0.742 -2.222 -0.623
S 1.148 -1.517 -0.399
C 0.890 0.243 -0.628
O -0.154 0.795 -0.813
O 2.088 0.830 -0.544
C 2.051 2.257 -0.702
H -3.106 -1.377 2.094
H -3.261 -1.183 0.257
H -0.800 -2.199 1.813
H 3.081 2.582 -0.613
H 1.434 2.703 0.073
H 1.648 2.512 -1.679

Saddle point (Å), 44.4 kcal/mol above the start
C -1.618 -0.735 0.338
C -1.162 -1.975 0.894
S -0.516 -3.005 -0.214
S 1.380 -1.697 -0.956
C 0.791 -0.176 -0.511
O -0.345 0.215 -0.082
O 1.699 0.783 -0.629
C 1.306 2.120 -0.270
H -2.082 -0.022 1.009
H -2.114 -0.818 -0.620
H -0.842 -1.998 1.929
H 2.190 2.720 -0.450
H 1.018 2.162 0.777
H 0.482 2.453 -0.893

Product (Å), 22.3 kcal/mol from the start
C -1.197 -0.918 -0.318
C -0.835 -2.126 0.496
S -1.627 -3.523 0.379
S 1.556 -1.154 -1.348
C 0.917 0.111 -0.537
O -0.327 0.191 -0.059
O 1.613 1.202 -0.273
C 0.971 2.285 0.421
H -2.183 -0.561 -0.030
H -1.182 -1.160 -1.378
H -0.024 -1.987 1.209
H 1.739 3.044 0.508
H 0.638 1.966 1.404
H 0.129 2.658 -0.154

Changing bonds at start, saddle and product (Å; atoms numbered as listed): S3-S4 2.03, 2.42, 4.33; C1-O6 3.89, 1.64, 1.43